Loss of propene, calculated (gas phase, no zero-point energy; closed-shell steps only; machine-learned potential, ±0.6 kcal/mol)

(barrier; kcal/mol)
- C=CCC1(O)CCC1=O → C=CC.O=C1CC=C1O: 56
- CCC(=N)NC(C)C → C=CC.CCC(=N)N: 57
- CCCNC(N)=O → C=CC.N=C(N)O: 64
- C=CC[C@H]1S[C@@H]1CN → C=CC.NCC1=CS1: 71
- C=CCC(N)(C=C)SC → C=CC.C=CC(=N)SC: 50
- C=CC(=O)SC(C)C → C=CC.C=CC(=O)S: 71
- C=CCC1(O)CCC1=O → C=CC.O=C1CCC1=O: 42
- C=C(N)N(C=O)CCC → C/C(N)=N\C=O.C=CC: 58
- C=C(N)N(C=O)CCC → C/C(N)=N/C=O.C=CC: 57
- CC(C)O[C@H]1CN=N[C@@H](S)O1 → C=CC.O[C@H]1CN=N[C@@H](S)O1: 69